[1,2] shift of a group, calculated barrier and reaction energy (gas phase, no zero-point energy; closed-shell steps only; from a machine-learned potential)

(barrier, reaction energy; kcal/mol)
O=C(O)C1CC12C=C[C+](F)C=C2>>O=C(O)[C@H]1CC2=C[CH+]C(F)=C[C@@H]21  19.6 ± 0.8  19.1 ± 0.8
C#CC1(P(C)N)CCO1>>C#CC1=P(C)(N)OCC1  52.4 ± 2.1  -24.9 ± 0.6
C=CSN(OCNC)PO>>C=CSN=[PH](O)OCNC  29.4 ± 2.1  -52.8 ± 0.7
N/C=C(/CCO)C(=S)Cl>>N/C=C(\[C]SCl)CCO  29.4 ± 0.6  16.8 ± 0.7
CNSC1=C=[NH+]S[N-]1>>CNSC1=C=NSN1  67.1 ± 0.6  18.1 ± 0.6
N#CCC1([O-])C=CC(=O)C=C1CF>>N#CCC1C=C([O-])C=C(CF)C1=O  11.1 ± 0.9  -7.5 ± 0.9
C=CC(C)(O)B(C)C>>C=C[B-](C)(C)C(C)=[OH+]  20.3 ± 0.6  16.6 ± 0.6